Easiest reactions found, calculated (gas phase, no zero-point energy; reactants and products apart; closed-shell steps only)

COc1cccc(C(C)=O)c1
1. C=C(O)c1cccc(OC)c1; Ea = 285 ± 2 kJ/mol; reaction energy 55 ± 2 kJ/mol
2. COC1=CC2(C=CC1)CC2=O; Ea = 421 ± 2 kJ/mol; reaction energy 245 ± 2 kJ/mol

---

COC(=O)c1ccccc1.O
1. COC(O)(O)c1ccccc1; Ea = 182 ± 2 kJ/mol; reaction energy 31 ± 2 kJ/mol
2. CO.O=C(O)c1ccccc1; Ea = 205 ± 2 kJ/mol; reaction energy 18 ± 2 kJ/mol
3. CO/C(O)=C1\C=CC=CC1O; Ea = 210 ± 2 kJ/mol; reaction energy 162 ± 2 kJ/mol
4. COC(=O)[C@@H]1C=CC=C[C@H]1O; Ea = 290 ± 2 kJ/mol; reaction energy 96 ± 2 kJ/mol
5. COC(=O)C1=CCC(O)C=C1; Ea = 292 ± 2 kJ/mol; reaction energy 89 ± 2 kJ/mol
6. COC(=O)C1=CC=CCC1O; Ea = 295 ± 2 kJ/mol; reaction energy 82 ± 2 kJ/mol
7. COC(=O)[C@H]1C=C[C@H](O)C=C1; Ea = 299 ± 2 kJ/mol; reaction energy 111 ± 2 kJ/mol
8. COC(=O)C1=CC=CC(O)C1; Ea = 304 ± 2 kJ/mol; reaction energy 88 ± 2 kJ/mol
9. COC(=O)C1=CC(O)CC=C1; Ea = 307 ± 2 kJ/mol; reaction energy 94 ± 2 kJ/mol
10. COC(=O)C1(O)C=CC=CC1; Ea = 317 ± 2 kJ/mol; reaction energy 101 ± 2 kJ/mol
11. COC(=O)C1(O)C=CCC=C1; Ea = 329 ± 2 kJ/mol; reaction energy 102 ± 2 kJ/mol

---

C=NC(=O)CC=O
1. C=COCN=C=O; Ea = 116 ± 2 kJ/mol; reaction energy 0 ± 2 kJ/mol
2. C=NC(=C)O.[C-]#[O+]; Ea = 187 ± 2 kJ/mol; reaction energy 51 ± 2 kJ/mol
3. C=C=O.CN=C=O; Ea = 207 ± 2 kJ/mol; reaction energy 27 ± 2 kJ/mol
4. C=C([O-])[N+](=C)C=O; Ea = 214 ± 2 kJ/mol; reaction energy 132 ± 2 kJ/mol
5. O=C1C=COCN1; Ea = 231 ± 2 kJ/mol; reaction energy -65 ± 2 kJ/mol
6. C=[NH+]/C([O-])=C/C=O; Ea = 232 ± 2 kJ/mol; reaction energy 80 ± 2 kJ/mol
7. C=NC(=O)/C=C/O; Ea = 259 ± 2 kJ/mol; reaction energy 13 ± 2 kJ/mol
8. [C-]#[N+]C(=O)CCO; Ea = 303 ± 2 kJ/mol; reaction energy 48 ± 2 kJ/mol
9. C/N=C1/OC1C=O; Ea = 308 ± 2 kJ/mol; reaction energy 136 ± 2 kJ/mol
10. C#N.C=C=O.C=O; Ea = 354 ± 2 kJ/mol; reaction energy 169 ± 2 kJ/mol

---

C#CO/C(Br)=C(\Br)C(=C)C=C
1. C#COC1(Br)CC(C=C)=C1Br; Ea = 149 ± 3 kJ/mol; reaction energy -25 ± 3 kJ/mol
2. C#CO/C(Br)=C(\Br)C1=CCC1; Ea = 181 ± 3 kJ/mol; reaction energy 23 ± 3 kJ/mol

---

CCOC(=O)P.O/N=C/CPO
1. CCOC(O)(P)O/N=C/CPO; Ea = 188 ± 4 kJ/mol; reaction energy 26 ± 4 kJ/mol

---

BO.FC(F)(F)c1ccccc1
1. OBC1C=CCC=C1C(F)(F)F; Ea = 188 ± 4 kJ/mol; reaction energy -1 ± 4 kJ/mol
2. OBC1C=CCC(C(F)(F)F)=C1; Ea = 190 ± 4 kJ/mol; reaction energy -2 ± 4 kJ/mol
3. OBC1(C(F)(F)F)C=CCC=C1; Ea = 194 ± 4 kJ/mol; reaction energy -1 ± 4 kJ/mol
4. OB[C@H]1C=C[C@H](C(F)(F)F)C=C1; Ea = 200 ± 4 kJ/mol; reaction energy -1 ± 4 kJ/mol
5. BO[C@@H]1C=CC=C[C@H]1C(F)(F)F; Ea = 280 ± 4 kJ/mol; reaction energy 85 ± 4 kJ/mol
6. BOC1CC=CC=C1C(F)(F)F; Ea = 283 ± 4 kJ/mol; reaction energy 81 ± 4 kJ/mol